Loss of hydrogen: 12 computed examples (gas phase, electronic energies; products apart, ions in contact; closed-shell steps only)

(barrier, reaction energy; kcal/mol)
CC(C)(C)/C=C/[SiH3] → CC(C)(C)C#C[SiH3].[H][H]: 104.2 ± 0.5, 38.1 ± 0.5
NCCCC(F)(F)F → N=CCCC(F)(F)F.[H][H]: 109.3 ± 0.6, 31.0 ± 0.6
COCO/C(C)=[O+]\CBr → CO[C]O/C(C)=[O+]\CBr.[H][H]: 100.3 ± 0.6, 70.4 ± 0.6
CCCCCN → CC/C=C\CN.[H][H]: 123.7 ± 0.4, 36.4 ± 0.4
C=C[SiH3] → C1=C[SiH2]1.[H][H]: 97.7 ± 0.2, 48.7 ± 0.2
NCC(N)CCCl → N=C(CN)CCCl.[H][H]: 102.9 ± 0.5, 27.8 ± 0.5
CC(C)(C)CC(O)CN → CC(C)(C)CC(=O)CN.[H][H]: 93.2 ± 0.7, 22.1 ± 0.6
NCC([SiH3])CS → SCC1CN[SiH2]1.[H][H]: 63.0 ± 0.4, 15.4 ± 0.4
CC(C)(C)/C=C/[SiH3] → CC(C)(C)C1=C[SiH2]1.[H][H]: 95.9 ± 0.5, 46.7 ± 0.5
CO/N=C(\N)CO → CO/N=C(\N)C=O.[H][H]: 94.3 ± 0.5, 22.5 ± 0.5
[BH3-][SH+]CC → BSCC.[H][H]: 22.8 ± 0.3, -1.3 ± 0.3
CC([SiH3])CN → CC1CN[SiH2]1.[H][H]: 63.8 ± 0.3, 16.5 ± 0.3